Calculated barriers (gas phase, electronic energies; machine-learned potential, ±2 kJ/mol)

Reactant: Cc1cn(C)[nH]c1=O
Product: Cc1cn(C)nc1O
Barrier: 198 kJ/mol

Reactant: Cc1cn(C)[nH]c1=O
Product: CC1=C([O-])[NH+]=NC1C
Barrier: 227 kJ/mol

Reactant: Cc1cn(C)[nH]c1=O
Product: CC1C=[N+](C)N=C1[O-]
Barrier: 254 kJ/mol

Reactant: Cc1cn(C)[nH]c1=O
Product: C/N=C/C(C)=C1\NO1
Barrier: 317 kJ/mol

Reactant: Cc1cn(C)[nH]c1=O
Product: C=N/C=C(/C)C(N)=O
Barrier: 342 kJ/mol

Reactant: Cc1cn(C)[nH]c1=O
Product: C=N/C=C(/C)C(=N)O
Barrier: 351 kJ/mol